Computed reactions, easiest found (gas phase, electronic energies; products apart; from a machine-learned potential)

reaction, barrier, reaction energy (kJ/mol)
C=CC[C+](C)c1ccc(Cl)cc1 >> C=C[C@@H]1[C@@H](C)C12C=C[C+](Cl)C=C2  125 ± 4  30 ± 4
C=CC[C+](C)c1ccc(Cl)cc1 >> C=CCC[CH+]c1ccc(Cl)cc1  206 ± 4  23 ± 4
C=CC[C+](C)c1ccc(Cl)cc1 >> C=CC[C@@]1(C)C2=C[CH+][C@]3(Cl)[C@H]2[C@@H]31  417 ± 4  370 ± 4
[BH3-][N+](=C)CC(C)C >> BN(C)CC(C)C  135 ± 2  -119 ± 2
[BH3-][N+](=C)CC(C)C >> C=CC.[BH3-][N+](=C)C  223 ± 2  110 ± 2
[BH3-][N+](=C)CC(C)C >> CC(C)C[NH+]1[BH2-]C1  295 ± 3  -20 ± 2
CC(N)(Cl)CCF >> CC(=N)CCF.Cl  90 ± 2  71 ± 2
CC(N)(Cl)CCF >> C=C(N)CCF.Cl  100 ± 2  93 ± 2
CC(N)(Cl)CCF >> C=CC(C)(N)Cl.F  274 ± 2  61 ± 2
CC(N)(Cl)CCF >> CC(N)(CF)CCl  275 ± 2  22 ± 2
CC(N)(Cl)CCF >> C/C(N)=C/CF.Cl  295 ± 2  80 ± 2
CC#CCSN >> C=C=C(C)SN  167 ± 3  -2 ± 2
CC#CCSN >> C=C=CC.N=S  184 ± 2  168 ± 9
CC#CCSN >> CC#CC=S.N  218 ± 2  31 ± 2